Easiest reactions found, calculated (gas phase, no zero-point energy; reactants and products apart; from a machine-learned potential, ±0.6 kcal/mol)

Reactions of O=C=C1CSC(F)CO1
  C=C(OCC=S)C(=O)F   Ea = 51.7 kcal/mol   ΔE -9.4 kcal/mol
  C=C1OCC(F)SC1=O   Ea = 52.7 kcal/mol   ΔE -18.4 kcal/mol  ([1,3] shift of a group)
  C=C(C=O)OCC(F)=S   Ea = 59.6 kcal/mol   ΔE 3.2 kcal/mol
  F.O=C=C1CSC=CO1   Ea = 59.6 kcal/mol   ΔE 8.9 kcal/mol  (loss of hydrogen fluoride)
  O=C[C@@]12CS[C@@H](F)[C@@H]1O2   Ea = 60.8 kcal/mol   ΔE -9.4 kcal/mol
  O=C1CSC(F)C1.[C-]#[O+]   Ea = 68.0 kcal/mol   ΔE -33.2 kcal/mol  (loss of carbon monoxide)
  O=C=C=CSC(F)CO   Ea = 83.7 kcal/mol   ΔE 12.3 kcal/mol

Reactions of CB1C=C1N.CN/C=C(/N)S
  CN[C@@H](NC1=CB1C)[C@H](N)S   Ea = 44.0 kcal/mol   ΔE -16.8 kcal/mol  (addition)